Lowest calculated barriers found (electronic energies, gas phase; closed-shell steps only; ±0.7 kcal/mol)

Reactions of C[C@@]1(N)N2C[C@@]1(F)CCO2

| product | barrier (kcal/mol) | reaction energy (kcal/mol) | kind |
|---|---|---|---|
| CC(=N)N1CC(F)CCO1 | 56.8 | -19.7 |  |